Loss of formaldehyde, calculated (gas phase, no zero-point energy; products apart; closed-shell steps only)

reaction energy, barrier in kcal/mol
O=C(CF)C(=O)CCO → C=C(O)C(=O)CF.C=O: +22.6 ± 0.6, 40.1 ± 0.6
O=C=C(CO)[N+](=O)[O-] → C=O.O=C=C=[N+]([O-])O: +47.3 ± 0.6, 45.0 ± 0.6
O=C(CO)C(=O)C1CCC1 → C=O.O=C=C(O)C1CCC1: +45.7 ± 0.4, 53.3 ± 0.4
CS/C=C1/CCC1(C)CO → C=O.CS/C=C1/CCC1C: +22.7 ± 0.7, 91.5 ± 0.7
O=CC(=O)CCO → C=O.CC(=O)C=O: +19.4 ± 0.3, 93.7 ± 0.3
O=C=C(CCCO)CC(=O)O → C=O.CCC(=C=O)CC(=O)O: +20.1 ± 0.5, 94.1 ± 0.4
O=C=CCCO → C=O.CC=C=O: +19.5 ± 0.2, 94.2 ± 0.2
O=C=C(CCl)CCCO → C=O.CCC(=C=O)CCl: +18.4 ± 0.6, 96.6 ± 0.6
C/N=N/C(OC)=C(/CO)OC → C/N=N/C(=C\OC)OC.C=O: +21.5 ± 0.8, 104.8 ± 0.8
C=C(C)C(O)C(=O)OC → C=C(C)C(O)[C]O.C=O: +84.7 ± 0.4, 109.2 ± 0.4